Computed reactions and their energies (gas phase, no zero-point energy; products apart; from a machine-learned potential, ±0.6 kcal/mol)

# CCS/C(N)=C(\C)CCl
→ C=C(C)C(=N)SCC.Cl: ΔE 11.9 kcal/mol  (loss of hydrogen chloride)
→ C=C.CC(CCl)C(N)=S: ΔE 10.7 kcal/mol  (loss of ethylene)
→ CCC(C)(CCl)C(N)=S: ΔE -15.3 kcal/mol  ([1,3] shift of a group)